Isomers, calculated energies in eV (electronic energies, gas phase; best shapes found; machine-learned potential)

CC1=CC=NC1  0.00
CC1=CN=CC1  0.10 ± 0.02
[C-]#[N+][C@H]1C[C@@H]1C  1.31 ± 0.02
C=C1NC=C1C  1.56 ± 0.02
C[C@]12C=N[C@H]1C2  2.13 ± 0.02
CC1=CN2CC12  2.39 ± 0.02

---

C[C@H](Cl)/N=C\[C@]1(C)CS1  0.00
CC1=CC(C)N(Cl)SC1  0.64 ± 0.03
C[C@H]1[C@H]([C@]2(C)CS2)N1Cl  1.34 ± 0.03
C=C(CS)[C@H]1[C@H](C)N1Cl  1.55 ± 0.03

---

O=C[SiH2]Cc1ccc(F)cc1  0.00
O=C1[SiH2]CC2=CCC(F)=CC12  0.48 ± 0.03
FC1=C[C@H]2C3=C[C@@H]1O[C@@H]2[SiH2]C3  1.68 ± 0.04
FC1=C[C@H]2O[C@@H]3[SiH2]CC2=C[C@H]13  2.53 ± 0.04
O[C@H]1[SiH2]CC2=C=CC(F)=C[C@H]21  2.94 ± 0.04

---

C=CCNC(=O)C#CCl  0.00
ClC#C[C@]12C[C@H](CN1)O2  1.21 ± 0.03
[O-]C1C[NH+]=C(C#CCl)C1  1.99 ± 0.03

---

CN(C)C[SiH](C)O  0.00
CN(C)CC[SiH2]O  0.36 ± 0.02
CN(C)[SiH](C)CO  0.90 ± 0.02
CN(C)C[SiH2]CO  2.23 ± 0.02

---

Cc1ccc(C[SiH3])cc1  0.00
C=C1C=CC(C)([SiH3])C=C1  1.25 ± 0.03
[SiH3]CC1=C[C@H]2C[C@H]2C=C1  1.64 ± 0.03
C[C@@H]1C=C[C@@]2(C=C1)C[SiH2]2  1.94 ± 0.03

---

C[C@H]1C=N[C@@H](O)CO1  0.00
C=C(O)/N=C\C(C)O  0.41 ± 0.02
C=C/C=N\C(O)CO  0.45 ± 0.03
CC(C=N)OCC=O  0.53 ± 0.02
C[C@H]1[C]N[C@@H](O)CO1  1.38 ± 0.02

---

CC1=CNPC1(N)Cl  0.00
CC(C=N)C(=N)PCl  0.04 ± 0.02
C/C(=C/N[PH-])C(=[NH2+])Cl  1.25 ± 0.02

---

N#C[SiH2]CC(=O)O  0.00
C=C(O)O[SiH2]C#N  0.20 ± 0.02
N=C1OC(=O)C[SiH2]1  0.75 ± 0.02
N#C[SiH2]C=C(O)O  0.86 ± 0.02

---

C[SiH2]c1ccc(C(F)(F)F)cc1  0.00
FC(F)(F)[C@@H]1C=C[C@]2(C=C1)C[SiH2]2  2.12 ± 0.04
C[Si@H]1C2=CCC(C(F)(F)F)=C[C@H]21  2.22 ± 0.04